Calculated reactions (gas phase, electronic energies; relative to separate molecules; closed-shell steps only)

reactant: C[N+](=[CH2:3])[O-:4].FC(F)(F)OC1[CH2:1][NH:2]1
product: CN1[CH2:3][NH:2]C(OC(F)(F)F)[CH2:1][O:4]1
bonds: broken C1–N2; formed C1–O4, N2–C3
barrier: 45.6 ± 0.9 kcal/mol


reactant: CC1=CC=C[CH2:1][N:2]1C
product: CC(/C=C\C=[CH2:1])=[N:2]\C
bonds: broken C1–N2
barrier: 35.0 ± 0.6 kcal/mol

reactant: CC1=[CH:1]C=C[CH2:2]N1C
product: CC1=[N+](C)[CH-:2]C=C[CH2:1]1
bonds: broken C2–H3; formed C1–H3
barrier: 47.0 ± 0.6 kcal/mol

reactant: CN1[C:1](C)=CC=C[CH2:2]1
product: CN1[CH:1](C)C=CC=[CH:2]1
bonds: broken C2–H3; formed C1–H3
barrier: 51.6 ± 0.6 kcal/mol

reactant: CC1=CC=[CH:1]C[N:2]1[CH3:3]
product: CC1=[N:2]C[CH:1]([CH3:3])C=C1
bonds: broken N2–C3; formed C1–C3
barrier: 59.7 ± 0.6 kcal/mol

reactant: CN1[C:1](C)=CC=[CH:2][CH2:3]1
product: CN1[C@:1]2(C)C=C[CH2:2][C@H:3]12
bonds: broken C3–H4; formed C1–C3, C2–H4
barrier: 74.2 ± 0.6 kcal/mol

reactant: CN1CC=C[CH:3]=[C:2]1[CH3:1]
product: CN1CC=C[C@@H:3]2[CH2:1][C@H:2]12
bonds: broken C1–H4; formed C1–C3, C2–H4
barrier: 76.8 ± 2.1 kcal/mol


reactant: C1[CH2:1][NH:2]1.O=[N+]([OH:3])[O-:4]
product: [O-][N+](=[O:3])[O:4][CH2:1]C[NH2:2]
bonds: broken C1–N2, O3–H5; formed C1–O4, N2–H5
barrier: 30.9 ± 0.5 kcal/mol

reactant: C1C[NH:1]1.O=[N+:3]([O-])[OH:2]
product: O=[N+:3]([O-])[N:1]1CC1.[OH2:2]
bonds: broken N1–H4, O2–N3; formed N1–N3, H4–O2
barrier: 41.1 ± 0.5 kcal/mol

reactant: C1C[NH:1]1.O=[N+:2](O)[O-:3]
product: C1C[NH+:1]1[O-:3].O=[N:2]O
bonds: broken N2–O3; formed N1–O3
barrier: 61.6 ± 0.5 kcal/mol


reactant: CO/C(S)=N/[CH:1]([NH2:2])[Cl:3]
product: CO/C(S)=N/[CH:1]=[NH:2].[ClH:3]
bonds: broken C1–Cl3, N2–H4; formed Cl3–H4
barrier: 17.6 ± 0.6 kcal/mol

reactant: C[O:1]/[C:2](=N/C(N)Cl)[SH:3]
product: C[OH:1].NC(Cl)N=[C:2]=[S:3]
bonds: broken O1–C2, S3–H4; formed O1–H4
barrier: 40.7 ± 0.6 kcal/mol

reactant: CO/C(=N/[CH:2](N)Cl)[SH:1]
product: COC(/N=[C:2](\N)Cl)=[S:1].[H:3][H:4]
bonds: broken S1–H3, C2–H4; formed H3–H4
barrier: 48.6 ± 0.6 kcal/mol


reactant: C=NS[CH2:1]N=[S:2].CO[C:3]1=[CH:4]SC1
product: C=NS/[CH:1]=N/[S:2][C@@H:4]1SC[C@H:3]1OC
bonds: broken C1–H5; formed S2–C4, H5–C3
barrier: 11.9 ± 2.2 kcal/mol

reactant: C=NSC[N:1]=[S:2].COC1=[CH:3]S[CH2:4]1
product: C=NSC[NH:1][S:2][CH:3]1S[CH:4]=C1OC
bonds: broken C4–H5; formed N1–H5, S2–C3
barrier: 13.1 ± 2.2 kcal/mol

reactant: COC1=[CH:3]S[CH2:4]1.S=NCS[N:2]=[CH2:1]
product: COC1=[CH:4]S[CH:3]1[CH2:1][NH:2]SCN=S
bonds: broken C4–H5; formed C1–C3, N2–H5
barrier: 33.7 ± 2.2 kcal/mol

reactant: C1S[CH:5]=C1[O:4][CH3:3].C=NSC[N:1]=[S:2]
product: C=NSC[N:1]([S:2][CH:5]1SCC1=[O:4])[CH3:3]
bonds: broken C3–O4; formed N1–C3, S2–C5
barrier: 45.9 ± 2.2 kcal/mol


reactant: NCN=[NH:2].OCCOC[SH:1]
product: NCN=[NH2+:2].OCCOC[S-:1]
bonds: broken S1–H3; formed H3–N2
barrier: 28.8 ± 0.7 kcal/mol

reactant: N=[N:2]CN.SCOCC[OH:1]
product: N=[NH+:2]CN.SCOCC[O-:1]
bonds: broken O1–H3; formed H3–N2
barrier: 47.0 ± 0.7 kcal/mol


reactant: C=CCC1C[NH:1]1.CN(C)[CH:3]=[CH2:2]
product: C=CCC1C[N:1]1[CH2:2][CH2:3]N(C)C
bonds: broken N1–H4; formed N1–C2, H4–C3
barrier: 58.2 ± 0.8 kcal/mol

reactant: C(C1N[CH2:1]1)[CH:2]=[CH2:3].CN(C)[CH:5]=[CH2:4]
product: CN(C)[C@@H:5]1[CH2:3][CH2:2]C[C@@H]2N[C@@H:1]2[CH2:4]1
bonds: broken C1–H6; formed C1–C4, C2–H6, C3–C5
barrier: 77.2 ± 0.8 kcal/mol


reactant: C=C/C(=C(\O)[CH2:2][Br:3])[OH:1]
product: C=CC(C(O)=[CH2:2])=[O:1].[BrH:3]
bonds: broken O1–H4, C2–Br3; formed Br3–H4
barrier: 20.2 ± 0.6 kcal/mol

reactant: O/C(C=[CH2:1])=C(\CBr)[OH:2]
product: O/C(=C/[CH3:1])C(CBr)=[O:2]
bonds: broken O2–H3; formed C1–H3
barrier: 28.0 ± 0.6 kcal/mol

reactant: O/C(C=[CH2:1])=[C:2](/O)CBr
product: OC1=C[CH2:1][C:2]1(O)CBr
bonds: formed C1–C2
barrier: 48.0 ± 0.6 kcal/mol


reactant: O[C:1](CC1CN1)=[O:2].[NH3:3]
product: O[C:1](CC1CN1)([OH:2])[NH2:3]
bonds: broken N3–H4; formed C1–N3, O2–H4
barrier: 41.5 ± 0.6 kcal/mol


reactant: C[C@H:1]1C=C(ON=C=O)[C@H:2]1C=O
product: C/[CH:1]=C/C(ON=C=O)=[CH:2]\C=O
bonds: broken C1–C2
barrier: 24.3 ± 0.8 kcal/mol

reactant: C[C@H:1]1C=C(ON=C=O)[C@H:2]1C=O
product: C/[CH:1]=C\C(ON=C=O)=[CH:2]\C=O
bonds: broken C1–C2
barrier: 33.5 ± 0.8 kcal/mol

reactant: O=C=NOC1=C[C@H:2]([CH3:1])[C@@H:3]1C=[O:4]
product: O=C=NOC(=C/[CH:2]=[CH2:1])/[CH:3]=C/[OH:4]
bonds: broken C1–H5, C2–C3; formed O4–H5
barrier: 52.4 ± 0.8 kcal/mol

reactant: C[C@H]1C=C(O[N:1]=[C:2]=O)[C@H:3]1C=[O:4]
product: CC1C=C2O[NH:1][C:2](=O)[O:4]C=[C:3]21
bonds: broken C3–H5; formed N1–H5, C2–O4
barrier: 55.4 ± 0.8 kcal/mol


reactant: NC1=C=[CH:1][CH2:2]N=C1C=O
product: N/C(C#[CH:1])=C(\C=O)N=[CH2:2]
bonds: broken C1–C2
barrier: 24.2 ± 0.7 kcal/mol

reactant: O=CC1=NCC=[C:2]=C1[NH2:1]
product: O=CC1=NCC=[CH:2]C1=[NH:1]
bonds: broken N1–H3; formed C2–H3
barrier: 26.5 ± 0.6 kcal/mol

reactant: O=CC1=N[CH2:2]C=C=C1[NH2:1]
product: [O-]/C=C1/N=[CH:2]C=C=C1[NH3+:1]
bonds: broken C2–H3; formed N1–H3
barrier: 59.3 ± 0.8 kcal/mol

reactant: NC1=C=[CH:1]C[N:2]=C1C=O
product: NC1=C(C=O)[NH:2]C[C:1]#C1
bonds: broken C1–H3; formed N2–H3
barrier: 59.9 ± 0.6 kcal/mol


reactant: CC1([N:1]=[S:2])CO1.NC1=[CH:3]C[CH:4]=N1
product: C[C@]1([N:1]2[S:2][C@@H:4]3C[C@H:3]2C(N)=N3)CO1
bonds: formed N1–C3, S2–C4
barrier: -2.1 ± 2.2 kcal/mol

reactant: CC1([N:1]=[S:2])CO1.NC1=[CH:3]C[CH:4]=N1
product: C[C@]1([N:1]2[S:2][C@H:4]3C[C@@H:3]2C(N)=N3)CO1
bonds: formed N1–C3, S2–C4
barrier: -1.3 ± 2.2 kcal/mol

reactant: C[C:1]1(N=[S:2])O[CH2:3]1.NC1=CC[CH:4]=[N:5]1
product: C[C:1]1=N[S:2][N:5]2C(N)=CC[CH:4]2[CH2:3]O1
bonds: broken C1–C3; formed S2–N5, C3–C4
barrier: 23.8 ± 2.2 kcal/mol

reactant: C1=NC([NH2:3])=CC1.CC1([N:1]=[S:2])CO1
product: CC1([N:1]([SH:2])[NH:3]C2=CCC=N2)CO1
bonds: broken N3–H4; formed N1–N3, S2–H4
barrier: 35.6 ± 2.2 kcal/mol

reactant: CC1(N=S)[CH2:1][O:2]1.NC1=[CH:3]C[CH:4]=N1
product: C[C@@]1(N=S)[CH2:1][C@H:4]2C[C@H:3](C(N)=N2)[O:2]1
bonds: broken C1–O2; formed C1–C4, O2–C3
barrier: 55.0 ± 2.3 kcal/mol

reactant: CC1(N=S)O[CH2:1]1.NC1=[CH:2]C[CH:3]=N1
product: C[C@]1(N=S)O[C@@H:1]1[C@@H:2]1C[CH2:3]N=C1N
bonds: broken C1–H4; formed C1–C2, H4–C3
barrier: 57.4 ± 2.2 kcal/mol